Lowest calculated barriers found (electronic energies, gas phase; reactants and products apart)

Start: COOC(C)=S.OPCCS

| product | barrier (kcal/mol) | reaction energy (kcal/mol) |
|---|---|---|
| CO[PH](O)(CCS)OC(C)=S | 9.3 ± 0.8 | -95.7 ± 0.8 |
| COOC(C)SP(O)CCS | 28.4 ± 0.8 | -30.5 ± 0.8 |


Start: C#CC(C)/C(O)=N\C

| product | barrier (kcal/mol) | reaction energy (kcal/mol) |
|---|---|---|
| C#CC(C)C(=O)NC | 31.8 ± 0.6 | -17.1 ± 0.6 |
| C=C1CN=C(O)C1C | 69.9 ± 2.1 | -35.8 ± 0.6 |
| C#CC(C)=C=NC.O | 78.1 ± 0.6 | 28.2 ± 0.6 |
| C#CCC.CN=C=O | 82.0 ± 0.6 | 1.9 ± 0.6 |


Start: COC(O)(CO)/C(Cl)=N/N

| product | barrier (kcal/mol) | reaction energy (kcal/mol) |
|---|---|---|
| CO.N/N=C(\Cl)C(=O)CO | 51.6 ± 0.7 | 11.4 ± 0.7 |
| C=O.CO/C(O)=C(\Cl)NN | 54.6 ± 0.7 | 37.3 ± 0.7 |
| C=O.NN/C(Cl)=C(/O)CO | 64.8 ± 0.7 | 33.6 ± 0.7 |
| CO.N/N=C(Cl)/C(O)=C/O | 69.6 ± 0.7 | 15.5 ± 0.7 |
| CO[C@@]1(O)CO[C@]1(Cl)NN | 69.9 ± 0.7 | 19.5 ± 0.7 |